Computed reactions, easiest found (gas phase, no zero-point energy; products apart; closed-shell steps only; machine-learned potential, ±1.8 kJ/mol)

reaction, barrier, reaction energy (kJ/mol)
C=NNCCF>>C#N.NCCF  248  -52
C=NNCCF>>C=CF.CN=N  254  96
C=NNCCF>>C=CNN=C.F  278  41
C=NNCCF>>FCN1CCN1  384  60